Computed activation energies (gas phase, electronic energies; relative to separate molecules; closed-shell steps only; machine-learned potential)

{"reactant": "CC/C(Cl)=C1/SN=C1C", "reactions_kcal_mol": [{"product": "CCC(Cl)=C=C(C)N=S", "barrier": 45.0, "error": 2.1, "type": "ring opening"}, {"product": "CC#N.CCC(Cl)=C=S", "barrier": 69.9, "error": 0.7, "type": "retro-[2+2] cycloaddition"}, {"product": "C/C=C(/Cl)C1=C(C)NS1", "barrier": 96.3, "error": 0.8, "type": "[1,5] hydrogen shift"}, {"product": "CC12CCC(Cl)=C1SN2", "barrier": 106.1, "error": 0.7}]}

{"reactant": "CSC(C)(N)/C=C/N", "reactions_kcal_mol": [{"product": "CC(=N)/C=C/N.CS", "barrier": 37.8, "error": 0.6, "type": "loss of methanethiol"}, {"product": "C/C(N)=C/CN.C=S", "barrier": 42.6, "error": 0.6}, {"product": "CSC(C)(N)CC=N", "barrier": 66.4, "error": 0.6, "type": "[1,3] hydrogen shift"}]}

{"reactant": "C=C=C=CCO.CCC(Cl)C#N", "reactions_kcal_mol": [{"product": "CC[C@@H](Cl)C1=N[C@@H](CO)C#CC1", "barrier": 34.2, "error": 0.9, "type": "[4+2] cycloaddition"}, {"product": "C=C=C=CCOC(=N)C(Cl)CC", "barrier": 50.8, "error": 0.8, "type": "addition"}, {"product": "CC(=C=CCO)CCC(Cl)C#N", "barrier": 56.3, "error": 2.2, "type": "addition"}]}

{"reactant": "CC(=O)C1(O)CC(=O)S1", "reactions_kcal_mol": [{"product": "C=C(O)C(C)=O.O=C=S", "barrier": 33.3, "error": 0.6, "type": "retro-[2+2] cycloaddition"}, {"product": "C=C=O.CC(=O)C(O)=S", "barrier": 45.1, "error": 0.6, "type": "retro-[2+2] cycloaddition"}, {"product": "CC(=O)C(O)(S)C=C=O", "barrier": 65.5, "error": 0.7}, {"product": "CC(=O)SC(=O)C(C)=O", "barrier": 88.6, "error": 0.6}]}

{"reactant": "COC(=O)C(C)=C=C(N)CO", "reactions_kcal_mol": [{"product": "COC(=O)/C(C)=C\\C1(N)CO1", "barrier": 37.5, "error": 0.8}, {"product": "COC(=O)C(C)C1=C(N)CO1", "barrier": 78.4, "error": 0.8}, {"product": "COC(=O)/C(C)=[C-]\\C([NH3+])=C\\O", "barrier": 78.6, "error": 0.8, "type": "[1,3] hydrogen shift"}, {"product": "C=O.COC(=O)C(C)=C=CN", "barrier": 100.0, "error": 0.8, "type": "loss of formaldehyde"}]}

{"reactant": "C=C(S)C(N)(CC)OCC", "reactions_kcal_mol": [{"product": "C=C(S)C(=N)CC.CCO", "barrier": 53.5, "error": 0.7, "type": "loss of ethanol"}, {"product": "CCOC(N)(CC)C(C)=S", "barrier": 63.4, "error": 0.7, "type": "[1,3] hydrogen shift"}, {"product": "C=C(S)C(=O)CC.CCN", "barrier": 71.2, "error": 0.7}, {"product": "C=CS.CCOC(=N)CC", "barrier": 72.2, "error": 0.7}, {"product": "C=O.CC/C(N)=C(\\S)CC", "barrier": 88.5, "error": 0.7, "type": "loss of formaldehyde"}, {"product": "C=C(S)C(=N)OCC.CC", "barrier": 105.0, "error": 0.7, "type": "loss of ethane"}]}

{"reactant": "FC(F)c1ccccc1", "reactions_kcal_mol": [{"product": "F/C=C1\\C=CC=CC1F", "barrier": 73.5, "error": 0.6, "type": "[1,3] shift of a group"}, {"product": "FC(F)=C1C=CCC=C1", "barrier": 100.0, "error": 0.6, "type": "[1,5] hydrogen shift"}]}

{"reactant": "CCC(=[OH+])[BH-](Cl)C(C)=O", "reactions_kcal_mol": [{"product": "CCC(=O)[BH-](Cl)C(C)=[OH+]", "barrier": 0.5, "error": 0.6, "type": "[1,5] hydrogen shift"}, {"product": "CCC(O)B(Cl)C(C)=O", "barrier": 9.4, "error": 0.6, "type": "[1,2] hydrogen shift"}, {"product": "C/C=C(\\O)BC(C)=O.Cl", "barrier": 45.3, "error": 0.6, "type": "loss of hydrogen chloride"}, {"product": "CC=O.CCC(=O)BCl", "barrier": 50.7, "error": 0.6, "type": "loss of acetaldehyde"}]}

{"reactant": "C=COC1(Cl)CC(=O)C(=O)N1", "reactions_kcal_mol": [{"product": "C=COC1=NC(=O)C(=O)C1.Cl", "barrier": 31.8, "error": 0.8, "type": "loss of hydrogen chloride"}, {"product": "CC=O.O=C1CC(Cl)=NC1=O", "barrier": 44.3, "error": 0.8, "type": "loss of acetaldehyde"}, {"product": "CC=O.O=C1C=C(Cl)NC1=O", "barrier": 47.5, "error": 0.8, "type": "loss of acetaldehyde"}, {"product": "C=CO.O=C1CC(Cl)=NC1=O", "barrier": 62.8, "error": 0.8}, {"product": "O=C1CC2(Cl)N=C1OCCO2", "barrier": 73.7, "error": 0.8}, {"product": "C=COC(Cl)(C=C=O)NC=O", "barrier": 84.9, "error": 2.1}]}

{"reactant": "CC1=C=C(C)C(=C=S)C(=S)O1", "reactions_kcal_mol": [{"product": "C=C1OC(=S)C2(C=S)C(C)=C12", "barrier": 62.9, "error": 0.9}]}

{"reactant": "O=C1CO[C@@H]2C[C@](Cl)(O1)S2", "reactions_kcal_mol": [{"product": "O=C(Cl)CC1OCC(=O)S1", "barrier": 28.0, "error": 0.7}, {"product": "O=C(O)COC1C=C(Cl)S1", "barrier": 49.3, "error": 0.7}, {"product": "C=C(Cl)OC(=O)COC=S", "barrier": 49.5, "error": 0.7}, {"product": "C=COCC(=O)OC(=S)Cl", "barrier": 55.1, "error": 0.7}, {"product": "O=CCC1(Cl)OC(=O)CS1", "barrier": 63.8, "error": 0.7}, {"product": "O=C1COC(SC(=O)Cl)C1", "barrier": 66.7, "error": 0.7}, {"product": "OC1=CO[C@@H]2C[C@](Cl)(O1)S2", "barrier": 67.9, "error": 0.7, "type": "[1,3] hydrogen shift"}]}

{"reactant": "C=CN(C#CC(C)CN)OC", "reactions_kcal_mol": [{"product": "C=CN=C=CC(C)CN.C=O", "barrier": 26.2, "error": 0.8, "type": "loss of formaldehyde"}, {"product": "C=CN(C=C=CC)OC.C=N", "barrier": 48.5, "error": 0.8}]}